[3,3] sigmatropic shift, calculated (gas phase, no zero-point energy; closed-shell steps only)

reaction energy, barrier in eV
- C=C=C=C1CCC1(N=C)N=O → C=C1C#CCC/C(N=O)=N/C1: -0.63 ± 0.09, 0.83 ± 0.03
- O=C=C1CC=COC1 → C=C1CC(C=O)C1=O: +0.04 ± 0.02, 1.72 ± 0.01
- C=C(C#CC)C(C)=C=S → C=C=C=C(C)SC#CC: +1.10 ± 0.03, 1.98 ± 0.03
- CCC(=C=O)CC/N=C\S → C=NC(S)C(=O)C(=C)CC: +0.06 ± 0.03, 2.04 ± 0.03
- CC1=CO[C@H](Cl)C(=C=S)[C@@H]1N → C[C@]1(C=O)C(=S)/C(=C\Cl)[C@@H]1N: +0.17 ± 0.03, 2.07 ± 0.09
- C=C=C(C)N(C)C(C)=O → CC#CCO/C(C)=N/C: +0.73 ± 0.03, 2.18 ± 0.03
- C=CCC(C)(C)C#N → C=CCN=C=C(C)C: +1.44 ± 0.02, 2.27 ± 0.02
- C=NC(=O)CC(=C)C#CC → C=C=C=C(C)OC(=C)N=C: +1.39 ± 0.03, 2.42 ± 0.03
- C=C=C(C)N(C)C(C)=O → CC#CCO/C(C)=N\C: +0.88 ± 0.03, 2.42 ± 0.03
- C=NC1NOC=C1C(C)=O → CC1=C=CON/C=N/CO1: +2.08 ± 0.03, 2.53 ± 0.03
- C=C(O)P1CC=NC1=O → C=CN1CC(O)=PC1=O: -0.16 ± 0.03, 2.80 ± 0.03
- N#C/C(=N/C(=O)Br)C1(F)C=C1 → O=C(Br)N=C=C=NC1C=C1F: +2.45 ± 0.03, 2.89 ± 0.04